Computed reactant, transition state and product (electronic energies, gas phase; ±0.7 kcal/mol)

C/C=C(/OCF)O/N=C/C → CC#N.CCC(=O)OCF

20
reactant, positions in Å
C 1.150 1.499 -2.499
C 0.720 0.725 -1.302
N 1.098 1.123 -0.153
O 0.651 0.315 0.950
C -0.487 -0.418 0.745
C -0.516 -1.745 0.844
C 0.699 -2.595 1.017
O -1.598 0.313 0.450
C -1.738 1.475 1.232
F -3.029 1.864 1.085
H 0.277 1.882 -3.027
H 1.690 0.850 -3.188
H 1.788 2.327 -2.207
H 0.100 -0.159 -1.431
H -1.493 -2.208 0.805
H 0.756 -3.351 0.234
H 0.669 -3.122 1.971
H 1.603 -1.993 0.990
H -1.091 2.270 0.867
H -1.550 1.251 2.283

20
transition state, 10.8 kcal/mol above the reactant
C 1.276 0.991 -2.487
C 0.860 0.635 -1.088
N 1.186 1.297 -0.092
O 0.433 0.360 1.403
C -0.597 -0.261 0.997
C -0.562 -1.537 0.478
C 0.668 -2.377 0.522
O -1.791 0.400 0.925
C -1.794 1.654 1.561
F -3.074 2.101 1.463
H 0.388 1.131 -3.100
H 1.848 0.167 -2.910
H 1.876 1.894 -2.497
H 0.211 -0.276 -0.957
H -1.501 -1.976 0.170
H 0.827 -2.888 -0.428
H 0.576 -3.150 1.288
H 1.539 -1.770 0.755
H -1.135 2.355 1.054
H -1.534 1.554 2.614

20
product, -65.8 kcal/mol relative to the reactant
C 0.404 1.554 -3.068
C 0.784 1.700 -1.667
N 1.082 1.799 -0.554
O 0.337 -0.214 2.303
C -0.299 -0.473 1.316
C -0.140 -1.694 0.454
C 1.040 -2.550 0.877
O -1.286 0.323 0.851
C -1.425 1.538 1.557
F -2.311 2.272 0.836
H -0.678 1.491 -3.145
H 0.841 0.641 -3.466
H 0.759 2.404 -3.643
H -0.035 -1.359 -0.578
H -1.080 -2.246 0.504
H 1.156 -3.386 0.190
H 0.901 -2.944 1.880
H 1.954 -1.961 0.875
H -0.471 2.055 1.597
H -1.840 1.354 2.545

Bond lengths, start to saddle to product (Å; atoms in order): C2–H14 1.09, 1.13, 3.35; N3–O4 1.44, 1.92, 3.57; C6–H14 2.84, 2.06, 1.09